Computed activation energies (gas phase, no zero-point energy; relative to separate molecules; machine-learned potential, ±3 kJ/mol)

C#CC(O)=S.C=CC1C=C1C

| product | barrier (kJ/mol) | kind |
|---|---|---|
| C#CC(=O)S[C@@]1(C)C[C@H]1C=C | 74 | addition |
| C#CC(=S)O[C@@H](C)[C@H]1C=C1C | 124 | addition |